Reactions found by calculation (gas phase, no zero-point energy; relative to separate molecules; products apart, ions in contact; closed-shell steps only; from a machine-learned potential)

N[C:1]12C[N:2]1[CH2:3][S:4]2 → N[C:1](C[N:2]=[CH2:3])=[S:4] (rearrangement): broken C1–N2, C3–S4; activation energy 10 ± 1 kcal/mol   ΔE -32 ± 1 kcal/mol

N[C:1]12CN1C[S:2]2 → N[C:1]1=[N+](C[S-:2])C1 (ring opening): broken C1–S2; activation energy 34 ± 1 kcal/mol   ΔE +25 ± 1 kcal/mol

C/[O+]=C(/CC#[N:2])[OH:1] → COC(CC#[NH+:2])=[O:1] ([1,5] hydrogen shift): broken O1–H3; formed N2–H3; activation energy 26 ± 1 kcal/mol   ΔE 0 ± 1 kcal/mol

C/[O+]=C(\O)[CH2:1]C#[N:2] → CO/C(O)=[CH:1]/C#[NH+:2] (rearrangement): broken C1–H3; formed N2–H3; activation energy 73 ± 1 kcal/mol   ΔE -1 ± 1 kcal/mol

C/[O+]=C(/[CH2:1]C#N)[OH:2] → CO/C(=[CH:1]/C#N)[OH2+:2] ([1,3] hydrogen shift): broken C1–H3; formed O2–H3; activation energy 88 ± 1 kcal/mol   ΔE +41 ± 1 kcal/mol

C/[O+]=[C:2](/[CH2:1]C#N)[OH:3] → C[O+]=[C:2]=[O:3].N#C[CH3:1] (fragmentation): broken C1–C2, O3–H4; formed C1–H4; activation energy 95 ± 1 kcal/mol   ΔE +31 ± 1 kcal/mol

ClC#C[CH:1]1[NH:2][O:3]1 → ClC#C[C:1]([NH2:2])=[O:3] (rearrangement): broken C1–H4, N2–O3; formed N2–H4; activation energy 40 ± 2 kcal/mol   ΔE -71 ± 1 kcal/mol

Cl[C:1]#C[CH:2]1N[O:3]1 → Cl[C:1]1=C=[CH:2]N[O:3]1 ([1,3] shift of a group): broken C2–O3; formed C1–O3; activation energy 66 ± 1 kcal/mol   ΔE -9 ± 1 kcal/mol

COC(=O)[CH2:3][CH2:2][CH2:1]c1ccc(Cl)c[cH:4]1 → COC(=O)[CH:3]=[CH2:2].ClC1=C[CH2:4]C(=[CH2:1])C=C1 (fragmentation): broken C1–C2, C3–H5; formed C4–H5; activation energy 70 ± 1 kcal/mol   ΔE +56 ± 1 kcal/mol

COC(=O)[CH2:1]CCc1c[cH:2]c(Cl)c[cH:3]1 → COC(=O)[C@@H:1]1CCC2=C[CH2:2]C(Cl)=C[C@@H:3]21 (rearrangement): broken C1–H4; formed C1–C3, C2–H4; activation energy 93 ± 1 kcal/mol   ΔE +18 ± 1 kcal/mol

C[N:1]1N[C@@H](N)C(=C=O)[C@H]1[SH:2] → C[NH+:1]1NC(N)C(=C=O)C1[S-:2] ([1,3] hydrogen shift): broken S2–H3; formed N1–H3; activation energy 28 ± 1 kcal/mol   ΔE +15 ± 1 kcal/mol

CN1N[C@@H](N)[C:1](=C=O)[C@H]1[SH:2] → CN1N[C@@H](N)[C@H:1](C#[O+])[C@H]1[S-:2] ([1,3] hydrogen shift): broken S2–H3; formed C1–H3; activation energy 43 ± 1 kcal/mol   ΔE +37 ± 2 kcal/mol

CN1N[C@@H](N)[C:1](=[C:2]=O)[C@H]1[SH:3] → CN1N[C@@H](N)[C@:1]2([CH:2]=O)[C@H]1[S:3]2 (rearrangement): broken S3–H4; formed C1–S3, C2–H4; activation energy 55 ± 2 kcal/mol   ΔE -9 ± 1 kcal/mol

CN1[C@H](S)C(=C=O)[C@H:2]([NH2:3])[NH:1]1 → CN1C(S)C(=C=O)[CH:2]=[N:1]1.[NH3:3] (loss of ammonia): broken N1–H4, C2–N3; formed N3–H4; activation energy 56 ± 1 kcal/mol   ΔE +2 ± 1 kcal/mol

N[C@H]1C(=C=O)[C@@H](S)[N:2]([CH3:1])[NH:3]1 → NC(C(=C=O)C(S)[N:2]=[CH2:1])[NH2:3] (rearrangement): broken C1–H4, N2–N3; formed N3–H4; activation energy 75 ± 1 kcal/mol   ΔE -10 ± 1 kcal/mol

C/[C:3](N)=C\[OH:4].C[C:1]1=[N:2]C1CCl → C[C@@:1]1([C@@:3](C)(N)C=[O:4])[C@@H](CCl)[NH:2]1 (addition): broken O4–H5; formed C1–C3, N2–H5; activation energy 12 ± 1 kcal/mol   ΔE -36 ± 1 kcal/mol